Isomers by computed energy, kJ/mol (gas phase, electronic energies; best shapes found; from a machine-learned potential, ±2 kJ/mol)

| isomer | energy |
|---|---|
| COPCC(=O)CBr | 0 |
| COP/C=C(/O)CBr | 27 |
| CO/P=C/C(O)CBr | 33 |
| C=C(O)C(Br)POC | 40 |

---

| isomer | energy |
|---|---|
| NC1C=C(CO)CC1 | 0 |
| C=C(/C=C/N)CCO | 34 |
| NC1CC2(CC2)CO1 | 38 |
| C=C/C(=C\CN)CO | 71 |
| N/C=C/C1(CO)CC1 | 76 |
| N=CCC1(CO)CC1 | 82 |
| [NH3+]/C=[C-]/C1(CO)CC1 | 362 |

---

| isomer | energy |
|---|---|
| C=[N+](C)N[B-]1(F)CN1 | 0 |
| CN/B=N/N(C)CF | 24 |
| CN(CF)NB1CN1 | 28 |
| CN(CF)/N=B/CN | 70 |
| [CH2-][NH+](CF)NB1CN1 | 300 |

---

| isomer | energy |
|---|---|
| CC(=O)C1CN1O | 0 |
| C/C(O)=C/CN=O | 0 |
| C/C(O)=C\CN=O | 12 |
| C=C(O)C(C)N=O | 15 |
| C=C(O)C1CN1O | 41 |